Isomers, calculated energies in kJ/mol (gas phase, electronic energies; best shapes found; ±3 kJ/mol)

CN1CCCP1C < C=CCP(C)NC < C=PCCCNC
0, 55, 125

---

C/C=C(\C)C(=O)/C=C/N < C/C=C(\C)C(=O)CC=N < C=C/C(C)=C(O)\C=C\N < CC1=C(/C=C/N)OC1C < CCC1(C)C(=O)/C1=C/N
0, 14, 50, 107, 139

---

CC/C=C\N1CPCC1S < C/C=C\C=N\C(S)CPC < CC/C=C\[NH+]1CPCC1[S-]
0, 22, 82

---

C=C(C)/C(C)=N/N < C/C=C(\C)CN=N < CC1=C(C)N(N)C1 < [CH2-]C1=C(C)C[NH+]1N
0, 49, 96, 302

---

C=C1CCCC(S)=C1C < C=C1CCCC(=S)C1C < C[C@@]12C[C@@H]1CCCC2=S < C=CC(=C)CCCC=S < C/C=C(\C)CCC=C=S < C=CCC(=C)C(C)C=S
0, 13, 34, 114, 117, 126

---

FC/C=[N+]1/CC[BH-]1Cl < FC/C=N/CCBCl < FCC1BCCN1Cl
0, 30, 194